Calculated reactions (gas phase, electronic energies; relative to separate molecules; ±1 kcal/mol)

Start: CNC.O=C1C=CC(=O)C(CCO)=C1
- CN(C)C1CC(=O)C=C(CCO)C1=O: barrier 36.8 kcal/mol  (addition)